Calculated start, saddle point and product (gas phase, no zero-point energy; machine-learned potential, ±0.6 kcal/mol)

F[C@@H]1O[C@]2(F)CN12 → O=C(F)C/N=C\F

Start (Å)
F 1.002 1.636 -0.761
C 0.263 0.552 -1.064
O -1.060 0.661 -0.553
C -0.758 -0.465 0.224
F -1.696 -1.387 0.285
C 0.330 -0.272 1.156
N 0.593 -0.657 -0.300
H 0.287 0.401 -2.139
H 0.592 0.726 1.477
H 0.589 -1.094 1.803

Saddle point (Å), 21.8 kcal/mol above the start
F 0.715 1.589 -1.171
C 0.178 0.341 -1.178
O -1.239 0.533 -0.461
C -0.887 -0.176 0.552
F -1.828 -0.828 1.148
C 0.511 -0.206 0.967
N 0.772 -0.635 -0.415
H -0.093 0.072 -2.191
H 0.924 0.752 1.296
H 0.717 -0.999 1.676

Product (Å), -46.8 kcal/mol from the start
F 0.726 1.600 -0.995
C 0.841 0.327 -1.410
O -1.981 0.275 -0.132
C -1.243 -0.001 0.744
F -1.636 0.045 2.033
C 0.199 -0.425 0.677
N 0.625 -0.665 -0.686
H 1.153 0.269 -2.442
H 0.781 0.354 1.174
H 0.306 -1.338 1.257

Bond lengths, start to saddle to product (Å; atoms in order): C2–O3 1.42, 1.60, 3.10; C4–N7 1.46, 1.97, 2.44


FC(F)(F)OC1CCO1 → FC1CCO1.O=C(F)F

Start (Å)
C 1.233 0.313 -0.083
C 0.946 1.816 -0.196
O -0.406 1.537 -0.651
C -0.229 0.157 -0.495
O -1.091 -0.288 0.560
C -1.416 -1.585 0.519
F -0.335 -2.380 0.521
F -2.118 -1.909 -0.574
F -2.146 -1.873 1.579
H 1.455 -0.062 0.910
H 1.942 -0.079 -0.805
H 0.939 2.370 0.739
H 1.506 2.357 -0.954
H -0.467 -0.407 -1.395

Saddle point (Å), 45.8 kcal/mol above the start
C 1.063 -0.011 -0.755
C 0.756 1.487 -0.577
O -0.570 1.208 -1.249
C -0.314 -0.033 -1.284
O -0.672 0.295 1.447
C -0.970 -0.894 1.522
F 0.087 -1.785 1.708
F -1.522 -1.422 0.269
F -1.899 -1.285 2.426
H 1.215 -0.591 0.151
H 1.800 -0.248 -1.522
H 0.538 1.781 0.441
H 1.296 2.207 -1.180
H -0.997 -0.744 -1.721

Product (Å), +3.4 kcal/mol from the start
C 1.007 0.043 -1.035
C 0.292 1.377 -0.778
O -0.989 0.759 -1.094
C -0.401 -0.498 -1.237
O 0.342 0.040 2.241
C -0.580 -0.674 2.363
F -0.526 -1.963 2.566
F -0.799 -1.346 -0.214
F -1.834 -0.313 2.354
H 1.525 -0.390 -0.187
H 1.629 0.018 -1.922
H 0.314 1.734 0.248
H 0.512 2.182 -1.473
H -0.682 -1.002 -2.159

Changing bonds at start, saddle and product (Å; atoms numbered as listed): C4–O5 1.43, 2.77, 3.60; C6–F8 1.34, 1.47, 2.67; C4–F8 2.80, 2.41, 1.39